Computed reactions, easiest found (electronic energies, gas phase; relative to separate molecules; products apart, ions in contact; from a machine-learned potential)

# COC=C=C(C=N)CCCl
- CO/C=C1\NC=C1CCCl: Ea = 40.6 ± 0.7 kcal/mol   ΔE 6.3 ± 0.7 kcal/mol
- N/C=C(/CCCl)C1=COC1: Ea = 52.4 ± 0.7 kcal/mol   ΔE -9.9 ± 0.7 kcal/mol
- C#CC(=C=N)CCCl.CO: Ea = 83.0 ± 0.7 kcal/mol   ΔE 23.8 ± 0.7 kcal/mol
- COC1C=C(CCCl)C=N1: Ea = 108.1 ± 0.7 kcal/mol   ΔE -28.6 ± 0.7 kcal/mol

# CP(C#N)/C=C(\Br)CN
- CP(=C=N)=C/C(Br)=C/N: Ea = 52.1 ± 0.6 kcal/mol   ΔE 49.8 ± 0.6 kcal/mol
- C#N.C/P=C\C(Br)=C\N: Ea = 69.3 ± 0.6 kcal/mol   ΔE 25.4 ± 0.6 kcal/mol
- CP(C#N)CC1(Br)CN1: Ea = 72.1 ± 0.6 kcal/mol   ΔE 11.1 ± 0.6 kcal/mol
- CP1=C=NC(Br)(CN)C=1: Ea = 90.7 ± 2.1 kcal/mol   ΔE 67.2 ± 2.1 kcal/mol

# CC1CC=N1.FC1(S)NNO1
- CC1CC=[NH+]1.FC1(S)[N-]NO1: Ea = 34.7 ± 0.8 kcal/mol   ΔE 32.0 ± 0.8 kcal/mol